Computed reactions and their energies (electronic energies, gas phase; reactants and products apart; closed-shell steps only; machine-learned potential, ±3 kJ/mol)

reaction, reaction energy (kJ/mol)
C/C=C/N=C/C.CC1CCS1>>C/C=N/C[C@@H](C)[C@@]1(C)CCS1  -91
C1CNCOC1.OCCSF>>C1=NCOCC1.F.OCCS  -23
C1CNCOC1.OCCSF>>FC1CCNCO1.OCCS  -91
CC(=N)C(C)(Cl)/C=C/CO>>C[C@]1(Cl)[C@H](/C=C/O)[C@@]1(C)N  44
CC(=N)C(C)(Cl)/C=C/CO>>CC(=N)[C@@](C)(Cl)C[C@H]1CO1  36
CC(=N)C(C)(Cl)/C=C/CO>>CC(=N)[C@@](C)(Cl)C[C@@H]1CO1  40
CC(=N)C(C)(Cl)/C=C/CO>>C=CC(C)(Cl)C(C)=N.C=O  83
CC(=N)C(C)(Cl)/C=C/CO>>CC1=N[C@@H](CO)C[C@@]1(C)Cl  -91
CC(=N)C(C)(Cl)/C=C/CO>>CC#N.CC(Cl)/C=C/CO  19
CNNC(O)(F)N=C=C=O>>CNC(=O)C#N.N=C(O)F  -291
CNNC(O)(F)N=C=C=O>>CN1NC(O)(F)N=CC1=O  -256
N#COC=O.[SH+]=CC=[B-]1CC1>>N#COC(/C=C/S)OB1CC1  -123
N#COC=O.[SH+]=CC=[B-]1CC1>>N#CCC/[B-](=C/C=[SH+])OC=O  -397
N#COC=O.[SH+]=CC=[B-]1CC1>>N#CCC/[B-](=C\C=[SH+])OC=O  -395
CC(Cl)(CCCN)C(=O)O>>C/C(=C\CCN)C(=O)O.Cl  54
CC(Cl)(CCCN)C(=O)O>>C=C(CCCN)C(=O)O.Cl  67
CC(Cl)(CCCN)C(=O)O>>C=CCN.CC(Cl)=C(O)O  199
CC(Cl)(CCCN)C(=O)O>>CC(O)(CCCN)C(=O)Cl  45
CC(Cl)(CCCN)C(=O)O>>CC(Cl)CCCN.O=C=O  -31